Substituent effects on [R]C1=CC(=O)C=CC1=O with hydrogen bromide (addition), computed (gas phase, electronic energies; relative to separate molecules; lowest routes found; from a machine-learned potential, ±0.8 kcal/mol)

R = allyl: Br.C=CCC1=CC(=O)C=CC1=O → C=CC[C@H]1C(=O)C=CC(=O)[C@@H]1Br

| R | barrier (kcal/mol) | reaction energy (kcal/mol) |
|---|---|---|
| chloromethyl | 44 | -11 |
| allyl | 42 | -11 |
| vinyl | 45 | -9 |
| fluoro | 50 | -10 |
| isopropyl | 43 | -10 |
| cyano | 45 | -11 |
| tert-butyl | 42 | -11 |
| acetamido | 48 | -3 |
| difluoromethyl | 42 | -14 |
| bromo | 45 | -14 |